Computed reactions and their energies (electronic energies, gas phase; reactants and products apart; closed-shell steps only; from a machine-learned potential, ±0.7 kcal/mol)

**C[C@@H](N)[C@H](C)S[C@H](N)N(C)C**

| product | reaction energy (kcal/mol) | kind |
|---|---|---|
| CN(C)C=S.C[C@@H](N)[C@H](C)N | 4.6 |  |
| CC(C)[C@@H](N)S[C@H](N)N(C)C | -0.1 |  |
| C.C[C@@H](C=N)S[C@H](N)N(C)C | 17.0 | loss of methane |

* * *

**CC(=O)/C=C\C#N.O=CO**

| product | reaction energy (kcal/mol) | kind |
|---|---|---|
| CC(O)(/C=C\C#N)OC=O | -6.1 | addition |
| CC(=O)/C=C\C(=N)OC=O | 1.7 | addition |
| C/C(O)=C/C(C#N)OC=O | -0.8 | addition |
| CC(=O)CC(C#N)OC=O | -11.4 | addition |
| CC(=C=CC#N)OC(O)O | 27.7 | addition |
| CC(=O)[C@H]1C=C=N[C@@H](O)O1 | 43.5 | [4+2] cycloaddition |